Addition, calculated (electronic energies, gas phase; relative to separate molecules; closed-shell steps only; from a machine-learned potential, ±0.6 kcal/mol)

(reaction energy; kcal/mol)
CC1=C(O)OO1.PC(S)/C=C/Br>>C[C@]1([C@@H](CBr)[C@@H](P)S)OOC1=O  -57
C=NCOC(C)=O.C=P(C)(C)C>>CC(=O)O/C=N\CP(C)(C)(C)C  -4
C=C/C(C)=C/N.FC(Cl)=C1NN1>>C/C(=C\N)[C@H](C)[C@](F)(Cl)C1=NN1  -29
C/N=C\O.C=CO>>C=COC(O)NC  -12
C=NC.F>>CNCF  -15
C=NCS.c1c[nH]cn1>>C=NCSC1N=CCN1  4
C=NCN.CC(=O)O>>C=C(O)OCNCN  13
C#[N+][O-].C/N=C\CF>>C=NC(CF)[N+](=C)[O-]  -20
C=NCF.NO>>NOCNCF  -17
C=CC=C.C=NC[SiH3]>>C=C=CCCNC[SiH3]  -4
CC/N=C(/C)O.CP(C)CC=N>>C/C=N\[C@](C)(O)[C@@H](N)CP(C)C  -9
C/N=C\F.C=CC(=C)C>>CC(C)=CCC/N=C\F  -23
C=CO.C=NCc1ccc(C)cc1>>C=COC1CC(CN=C)=CC=C1C  16
C/N=C\F.Oc1ccccc1>>OC1=CCC=CC1C/N=C\F  9
C/N=C/P(C)C.C=COC>>C=COCC(NC)P(C)C  -16